Loss of methane, calculated reaction energy (gas phase, no zero-point energy; products apart; closed-shell steps only; machine-learned potential, ±0.6 kcal/mol)

reaction energy in kcal/mol
CC/C=C1/CCON1 | C.C=CC1=NOCC1 | 1.7
CC/C(=N/N)C(C)O | C.CC/C(=C/O)N=N | 16.6
CCCCCNC(C)CC | C.CC/C=N/CCCCC | 12.5
CC#CP(C)NS | C.CC#C/P=N/S | 24.8
C=C([C@@H](C)[C@H](C)O)N(O)C#N | C.C=C(C(C)C=O)N(O)C#N | 12.9
C[C@@H](O)[C@H](CN)SC=S | C.NCC(C=O)SC=S | 11.7
CCC(C)(C=S)NC=O | C.CC/C(C=S)=N/C=O | 29.1